Computed reactions and their energies (gas phase, electronic energies; products apart, ions in contact; closed-shell steps only; ±2 kJ/mol)

CS(=O)C(Br)C[O-]
1. C=S([O-])C(Br)CO; energy change 9 kJ/mol
2. CS(=O)C1CO1.[Br-]; energy change -57 kJ/mol
3. C/S([O-])=C(\Br)CO; energy change 8 kJ/mol
4. C/S([O-])=C(/Br)CO; energy change 8 kJ/mol
5. COCC=S=O.[Br-]; energy change -109 kJ/mol
6. COCC(Br)S[O-]; energy change -17 kJ/mol

---

C=NOC(Cl)OCC
1. C=NCl.CCOC=O; energy change -52 kJ/mol
2. C#N.CCOC(O)Cl; energy change -127 kJ/mol
3. C=NOCC.O=CCl; energy change 21 kJ/mol
4. C=C.C=NOC(O)Cl; energy change 68 kJ/mol

---

N#CC(Br)C[O-]
1. N#CC1CO1.[Br-]; energy change -81 kJ/mol
2. N#CCC=O.[Br-]; energy change -196 kJ/mol
3. N#C[C-](Br)CO; energy change -5 kJ/mol
4. C=CBr.N#C[O-]; energy change -64 kJ/mol